Calculated reactions, lowest barriers found (electronic energies, gas phase; products apart; closed-shell steps only)

# C[C@H]1N[C@@H](CN)OC1=O

| product | barrier (kcal/mol) | reaction energy (kcal/mol) | kind |
|---|---|---|---|
| CC(/N=C/CN)C(=O)O | 36.3 ± 0.6 | 9.2 ± 0.6 |  |
| C[C@H]1N[C@H]2CN[C@]1(O)O2 | 55.9 ± 0.6 | 16.4 ± 0.6 |  |
| CC(C=O)NC(=O)CN | 73.1 ± 0.7 | 4.8 ± 0.6 |  |
| CC1=C(O)OC(CN)N1 | 86.8 ± 0.6 | 29.5 ± 0.6 | [1,3] hydrogen shift |

# C=C=C/C(=C/CS)C(C)O

| product | barrier (kcal/mol) | reaction energy (kcal/mol) | kind |
|---|---|---|---|
| C=C1C=C([C@H](C)O)[C@H]1CS | 35.6 ± 0.7 | -7.7 ± 0.7 | ring closure (ring of 4) |
| C=C=C[C@@H]([C@H]1CS1)[C@H](C)O | 57.5 ± 0.7 | -1.2 ± 0.7 |  |
| C=C/C=C(\C=C\S)C(C)O | 65.2 ± 0.7 | -17.5 ± 0.7 | [1,5] hydrogen shift |
| C=C[C@H]1O[C@@H](C)/C1=C\CS | 73.7 ± 0.7 | -1.5 ± 0.7 |  |

# C=CC(N)(SN)/C(C)=C/C

| product | barrier (kcal/mol) | reaction energy (kcal/mol) | kind |
|---|---|---|---|
| C=C1[C@H](C)CC[C@]1(N)SN | 66.3 ± 2.1 | -19.0 ± 0.7 |  |
| C=C1[C@H](C)CC[C@@]1(N)SN | 68.3 ± 2.1 | -20.0 ± 0.7 |  |

# CC1C=CN=C(O)C1

| product | barrier (kcal/mol) | reaction energy (kcal/mol) | kind |
|---|---|---|---|
| CC1C=CNC(=O)C1 | 34.1 ± 0.6 | -11.5 ± 0.6 | [1,3] hydrogen shift |
| CC1C=C(O)N=CC1 | 48.7 ± 0.6 | 9.1 ± 0.6 | [1,5] hydrogen shift |
| CC1=CC=NC(O)C1 | 48.9 ± 0.6 | 9.1 ± 0.6 | [1,5] hydrogen shift |
| CC1(O)CC=CC=N1 | 63.3 ± 0.6 | 9.3 ± 0.6 | [1,5] shift of a group |
| C[C@]12CC=N[C@@]1(O)C2 | 68.2 ± 0.6 | 22.6 ± 0.6 |  |
| O[C@H]1C[C@@H]2C[C@@H]2C=N1 | 72.2 ± 0.6 | 20.1 ± 0.6 |  |
| CC(C)/C=C\N=C=O | 83.0 ± 0.6 | 3.3 ± 0.6 |  |

# C=COC#CC#CC1=C2CC12

| product | barrier (kcal/mol) | reaction energy (kcal/mol) | kind |
|---|---|---|---|
| C#C.O=C=CC#CC1=C2CC12 | 45.5 ± 0.5 | 2.7 ± 0.5 | loss of acetylene |
| C=COC#CC#CC1=CC=C1 | 49.8 ± 0.4 | -14.9 ± 0.4 |  |

# C=C(C=O)NC

| product | barrier (kcal/mol) | reaction energy (kcal/mol) | kind |
|---|---|---|---|
| C/N=C1\CC1O | 50.5 ± 0.4 | 36.1 ± 0.4 |  |
| CN[C]CC=O | 57.8 ± 0.4 | 37.5 ± 0.4 | [1,2] shift of a group |
| C/N=C(/C)C=O | 70.1 ± 0.4 | 6.0 ± 0.4 | [1,3] hydrogen shift |
| CN1C/C1=C/O | 73.8 ± 2.0 | 40.3 ± 0.4 |  |
| C=C=NC.[C-]#[O+].[H][H] | 88.7 ± 0.4 | 46.2 ± 0.4 |  |
| C=C1NCC1O | 100.8 ± 0.4 | 19.5 ± 0.4 |  |